Reactions found by calculation (gas phase, no zero-point energy; reactants and products apart; closed-shell steps only; machine-learned potential)

CN(C)CC[CH:1](C)[N:2]=[N+:3]=[N-]>>CN(C)CC[C:1](C)=[NH:2].N#[N:3]
broken C1-H4, N2-N3; formed N2-H4
barrier 42.5 ± 2.1 kcal/mol, ΔE -52.2 ± 0.7 kcal/mol

CN(C)CC[CH:2]([CH3:1])[N:3]=[N+:4]=[N-]>>CN(C)CC/[CH:2]=[N:3]/[CH3:1].N#[N:4]
broken C1-C2, N3-N4; formed C1-N3
barrier 45.0 ± 2.1 kcal/mol, ΔE -43.7 ± 0.7 kcal/mol

CN(C)CC[CH:2]([CH3:1])[N:3]=[N+:4]=[N-]>>CN(C)CC/[CH:2]=[N:3]\[CH3:1].N#[N:4]
broken C1-C2, N3-N4; formed C1-N3
barrier 45.9 ± 2.1 kcal/mol, ΔE -38.9 ± 0.7 kcal/mol

CN(C)CC[CH:2]([CH3:1])[N:3]=[N+]=[N-:4]>>CN(C)CC[CH:2]=[CH2:1].[N+](=[N-:3])=[NH:4]
broken C1-H5, C2-N3; formed N4-H5
barrier 47.6 ± 0.7 kcal/mol, ΔE 23.5 ± 0.7 kcal/mol

CN(C)C[CH2:2][CH:1](C)[N:3]=[N+]=[N-:4]>>CN(C)C/[CH:2]=[CH:1]\C.[N+](=[N-:3])=[NH:4]
broken C1-N3, C2-H5; formed N4-H5
barrier 48.1 ± 0.7 kcal/mol, ΔE 22.0 ± 0.7 kcal/mol

CN(C)CC[CH:1](C)N=[N+]=[N-:2]>>CN(C)CC/[C:1](C)=N/N=[NH:2]
broken C1-H3; formed N2-H3
barrier 62.1 ± 0.7 kcal/mol, ΔE 9.3 ± 0.7 kcal/mol


CN(S)NC[NH2:1].PC[C:3]#[CH:2]>>CN(S)NC[NH:1][C:3](CP)=[CH2:2]
broken N1-H4; formed N1-C3, H4-C2
barrier 72.3 ± 0.7 kcal/mol, ΔE -33.9 ± 0.7 kcal/mol


CN(C)C[CH2:2][CH:1](C)[O:3]S(C)(=O)=[O:4]>>CN(C)C/[CH:2]=[CH:1]\C.CS(=O)(=[O:3])[OH:4]
broken C1-O3, C2-H5; formed O4-H5
barrier 45.6 ± 0.8 kcal/mol, ΔE 21.5 ± 0.8 kcal/mol

CN(C)CC[CH:2]([CH3:1])[O:3]S(C)(=O)=[O:4]>>CN(C)CC[CH:2]=[CH2:1].CS(=O)(=[O:3])[OH:4]
broken C1-H5, C2-O3; formed O4-H5
barrier 46.6 ± 0.8 kcal/mol, ΔE 23.0 ± 0.8 kcal/mol

CC(CCN(C)C)OS(=O)([CH3:1])=[O:2]>>CC(CCN(C)C)OS(=O)(=[CH2:1])[OH:2]
broken C1-H3; formed O2-H3
barrier 71.0 ± 0.8 kcal/mol, ΔE 51.4 ± 0.8 kcal/mol

CN(C)C[CH2:3][CH:2](OS(C)(=O)=O)[CH3:1]>>CN(C)C[CH3:3].CS(=O)(=O)O[CH:2]=[CH2:1]
broken C1-H4, C2-C3; formed C3-H4
barrier 121.6 ± 0.8 kcal/mol, ΔE 32.5 ± 0.8 kcal/mol


COP(OC)([CH:1](C)CCC#N)=[O:2]>>COP(OC)(=[C:1](C)CCC#N)[OH:2]
broken C1-H3; formed O2-H3
barrier 68.2 ± 0.8 kcal/mol, ΔE 46.1 ± 0.8 kcal/mol

COP(OC)([CH:1](C)[CH2:2][CH2:3]C#N)=[O:4]>>COP(OC)(=[CH:1]C)[OH:4].N#C[CH:3]=[CH2:2]
broken C1-C2, C3-H5; formed O4-H5
barrier 72.5 ± 0.9 kcal/mol, ΔE 71.2 ± 0.8 kcal/mol

CO[P:2](OC)(C(CCC#N)[CH3:1])=[O:3]>>CO[P:2]1(OC)([OH:3])C(CCC#N)[CH2:1]1
broken C1-H4; formed C1-P2, O3-H4
barrier 73.0 ± 0.8 kcal/mol, ΔE 60.6 ± 0.8 kcal/mol

COP(=O)(OC)[CH:1](C)CCC#[N:2]>>COP(=O)(OC)[C:1]1(C)CC[C][NH:2]1
broken C1-H3; formed C1-N2, N2-H3
barrier 83.5 ± 0.8 kcal/mol, ΔE 39.7 ± 0.8 kcal/mol

COP(=O)(OC)[CH:1](C)CC[C:2]#[N:3]>>COP(=O)(OC)[C:1]1(C)CC[C:2]1=[NH:3]
broken C1-H4; formed C1-C2, N3-H4
barrier 94.6 ± 0.8 kcal/mol, ΔE 20.8 ± 0.8 kcal/mol


C[NH:3]C(=N)C(N)(F)[C:2](N)=[CH2:1]>>C[N:3]1C(=N)[C@@](N)(F)[C@:2]1(N)[CH3:1]
broken N3-H4; formed C1-H4, C2-N3
barrier 45.1 ± 0.7 kcal/mol, ΔE 5.1 ± 0.7 kcal/mol

C=C(N)[C:1](C(=N)NC)([NH2:2])[F:3]>>C=C(N)[C:1](C(=N)NC)=[NH:2].[FH:3]
broken C1-F3, N2-H4; formed F3-H4
barrier 46.0 ± 0.7 kcal/mol, ΔE 10.7 ± 0.7 kcal/mol

CNC(=N)C(N)(F)C(=[CH2:1])[NH2:2]>>CNC(=N)C(N)(F)C(=[CH-:1])[NH3+:2]
broken C1-H3; formed N2-H3
barrier 75.2 ± 0.7 kcal/mol, ΔE 65.8 ± 0.7 kcal/mol

C[NH:3]C(=N)C(N)(F)[C:2](N)=[CH2:1]>>C[N:3]1C(=N)[C@@](N)(F)[C@@H:2](N)[CH2:1]1
broken N3-H4; formed C1-N3, C2-H4
barrier 85.9 ± 2.1 kcal/mol, ΔE -9.2 ± 0.7 kcal/mol

CNC(C(N)(F)[C:2](N)=[CH2:1])=[NH:3]>>CNC1=[N:3][CH2:1][C@H:2](N)[C@]1(N)F
broken N3-H4; formed C1-N3, C2-H4
barrier 102.0 ± 0.7 kcal/mol, ΔE -7.3 ± 0.7 kcal/mol


CC1=C([CH:3]=[NH:4])NO1.NSC(=[CH2:1])[NH2:2]>>CC1=C([CH:3]([CH2:1]C(SN)=[NH:2])[NH2:4])NO1
broken N2-H5; formed C1-C3, H5-N4
barrier 20.9 ± 0.9 kcal/mol, ΔE -25.6 ± 0.8 kcal/mol

C[C:3]1=[C:4](C=N)NO1.NSC(=[CH2:1])[NH2:2]>>C[C@:3]1([CH2:1]C(SN)=[NH:2])ON[C@@H:4]1C=N
broken N2-H5; formed C1-C3, H5-C4
barrier 21.6 ± 0.9 kcal/mol, ΔE -27.7 ± 0.8 kcal/mol

C[C:3]1=[C:4](C=N)NO1.NSC(=[CH2:1])[NH2:2]>>C[C@H:3]1ON[C@:4]1(C=N)[CH2:1]C(SN)=[NH:2]
broken N2-H5; formed C1-C4, H5-C3
barrier 30.2 ± 0.8 kcal/mol, ΔE -29.8 ± 0.8 kcal/mol

C(C1=C([CH3:3])ON1)=[NH:4].NSC(=[CH2:1])[NH2:2]>>C(=C1/NOC1=[CH2:3])/[NH2:4].NSC([CH3:1])=[NH:2]
broken N2-H5, C3-H6; formed C1-H6, H5-N4
barrier 32.9 ± 0.9 kcal/mol, ΔE -5.4 ± 0.8 kcal/mol